Easiest reactions found, calculated (gas phase, electronic energies; reactants and products apart; machine-learned potential)

reactant: CCC(F)(CCO)OC=S
product: C/C=C(\F)CCO.O=CS
barrier: 42.9 ± 0.7 kcal/mol
reaction energy: 14.8 ± 0.7 kcal/mol

reactant: CCC(F)(CCO)OC=S
product: CC/C(F)=C\CO.O=CS
barrier: 44.6 ± 0.7 kcal/mol
reaction energy: 18.2 ± 0.7 kcal/mol

reactant: CCC(F)(CCO)OC=S
product: CCC(O)(F)CCOC=S
barrier: 56.0 ± 0.7 kcal/mol
reaction energy: -8.9 ± 0.7 kcal/mol

reactant: CCC(F)(CCO)OC=S
product: CC/C(=C\CO)OC=S.F
barrier: 64.1 ± 0.7 kcal/mol
reaction energy: 20.5 ± 0.7 kcal/mol

reactant: CCC(F)(CCO)OC=S
product: C=CC(F)(CC)OC=S.O
barrier: 69.9 ± 0.7 kcal/mol
reaction energy: 13.0 ± 0.7 kcal/mol

reactant: CCC(F)(CCO)OC=S
product: C=O.CCC(C)(F)OC=S
barrier: 96.3 ± 0.7 kcal/mol
reaction energy: 17.2 ± 0.7 kcal/mol

* * *

reactant: C#CSOC(=O)C(F)=C=O
product: O=C1OC(=O)C1(F)C=C=S
barrier: 26.1 ± 0.8 kcal/mol
reaction energy: -49.7 ± 0.7 kcal/mol

reactant: C#CSOC(=O)C(F)=C=O
product: O=C1OS[C][C@H]2C(=O)[C@@]12F
barrier: 28.5 ± 0.7 kcal/mol
reaction energy: 7.0 ± 0.7 kcal/mol

reactant: C#CSOC(=O)C(F)=C=O
product: O=C=C(F)C(=O)OC=C=S
barrier: 28.6 ± 0.7 kcal/mol
reaction energy: -20.2 ± 0.8 kcal/mol

reactant: C#CSOC(=O)C(F)=C=O
product: O=C=C(F)C(=O)OC1=CS1
barrier: 49.9 ± 0.7 kcal/mol
reaction energy: 8.1 ± 0.7 kcal/mol

* * *

reactant: CC(=N)CC=O.ClC1N=CCO1
product: C[C@H](CC=O)N[C@H]1COC(Cl)=N1
barrier: 34.7 ± 0.8 kcal/mol
reaction energy: -17.3 ± 0.8 kcal/mol

reactant: CC(=N)CC=O.ClC1N=CCO1
product: C[C@](N)(CC=O)[C@@H]1COC(Cl)=N1
barrier: 39.9 ± 0.8 kcal/mol
reaction energy: -24.6 ± 0.8 kcal/mol

reactant: CC(=N)CC=O.ClC1N=CCO1
product: C[C@H](CC=O)N[C@@H]1COC(Cl)=N1
barrier: 40.5 ± 0.9 kcal/mol
reaction energy: -17.5 ± 0.8 kcal/mol

reactant: CC(=N)CC=O.ClC1N=CCO1
product: C[C@](N)(CC=O)[C@H]1COC(Cl)=N1
barrier: 42.3 ± 0.8 kcal/mol
reaction energy: -23.4 ± 0.8 kcal/mol

reactant: CC(=N)CC=O.ClC1N=CCO1
product: CC(=N)C[C@H](O)[C@H]1COC(Cl)=N1
barrier: 45.2 ± 0.8 kcal/mol
reaction energy: -26.2 ± 0.8 kcal/mol

reactant: CC(=N)CC=O.ClC1N=CCO1
product: CC(=N)C[C@H](O)[C@@H]1COC(Cl)=N1
barrier: 47.1 ± 0.8 kcal/mol
reaction energy: -26.1 ± 0.8 kcal/mol

* * *

reactant: C=CC(C)=C=CN=C
product: C=C/C(C)=C1\C=NC1
barrier: 32.6 ± 0.6 kcal/mol
reaction energy: -10.0 ± 0.6 kcal/mol

reactant: C=CC(C)=C=CN=C
product: C=N/C=C1/CC=C1C
barrier: 36.9 ± 0.6 kcal/mol
reaction energy: -7.5 ± 0.6 kcal/mol

reactant: C=CC(C)=C=CN=C
product: C=C/C(C)=C\[C]N=C
barrier: 60.1 ± 0.6 kcal/mol
reaction energy: 11.7 ± 0.6 kcal/mol

reactant: C=CC(C)=C=CN=C
product: C=CC(=C)C1=CN1C
barrier: 61.9 ± 0.6 kcal/mol
reaction energy: 38.0 ± 0.6 kcal/mol

* * *

reactant: C1=C2CC(CN2)S1
product: C1[C-]2C3SC1C[NH+]23
barrier: 17.5 ± 0.5 kcal/mol
reaction energy: 0.7 ± 0.5 kcal/mol

reactant: C1=C2CC(CN2)S1
product: S=C[C@]12C[C@H]1CN2
barrier: 32.5 ± 2.1 kcal/mol
reaction energy: -12.6 ± 0.5 kcal/mol

* * *

reactant: C=NC1=C(C)C1
product: C=N[C]C(=C)C
barrier: 23.9 ± 0.4 kcal/mol
reaction energy: -5.1 ± 0.4 kcal/mol

reactant: C=NC1=C(C)C1
product: C=C1C/C1=N/C
barrier: 43.2 ± 0.5 kcal/mol
reaction energy: -0.6 ± 0.4 kcal/mol

reactant: C=NC1=C(C)C1
product: C/N=C1C=C\1C
barrier: 59.9 ± 0.5 kcal/mol
reaction energy: -2.0 ± 0.4 kcal/mol